Computed activation energies (gas phase, no zero-point energy; relative to separate molecules; ±0.6 kcal/mol)

reactant: C/C(N)=C(\C)C1(C)CC1
product: CC/C(C)=C(\C)C(C)=N
barrier: 51.1 kcal/mol

reactant: C/C(N)=C(\C)C1(C)CC1
product: C.CC(=N)C(C)=C1CC1
barrier: 78.4 kcal/mol


reactant: N=C(CCO)COCS
product: C=C(N)COCS.C=O
barrier: 36.1 kcal/mol

reactant: N=C(CCO)COCS
product: NC1(CCO)COCS1
barrier: 42.8 kcal/mol

reactant: N=C(CCO)COCS
product: C=S.N=C(CO)CCO
barrier: 44.1 kcal/mol

reactant: N=C(CCO)COCS
product: C=C(N)CCO.O=CS
barrier: 58.6 kcal/mol

reactant: N=C(CCO)COCS
product: C=CC(=N)COCS.O
barrier: 71.0 kcal/mol

reactant: N=C(CCO)COCS
product: C=O.C=S.N=CCCO
barrier: 74.6 kcal/mol

reactant: N=C(CCO)COCS
product: C=O.CC(=N)COCS
barrier: 95.6 kcal/mol


reactant: C=C([SiH3])C=N.OC1=[BH-]C1=[SH+]
product: C/C([SiH3])=C\N[B-]1=C(O)C1=[SH+]
barrier: 31.1 kcal/mol

reactant: C=C([SiH3])C=N.OC1=[BH-]C1=[SH+]
product: N=CC([SiH3])C/[BH-]=C(/O)C#[S+]
barrier: 36.1 kcal/mol